Computed reactions, easiest found (gas phase, electronic energies; products apart; from a machine-learned potential, ±0.03 eV)

{
  "reactant": "CO[C@@]12C[C@@H](C1=O)C(=S)O2",
  "reactions_ev": [
    {
      "product": "COC(=O)CC=C=S.[C-]#[O+]",
      "barrier": 1.15,
      "reaction_energy": -0.7,
      "type": "loss of carbon monoxide"
    },
    {
      "product": "C=C(OC)OC(=S)C=C=O",
      "barrier": 1.59,
      "reaction_energy": -0.01
    }
  ]
}